Addition: 6 computed examples (gas phase, no zero-point energy; relative to separate molecules; closed-shell steps only; from a machine-learned potential, ±4 kJ/mol)

barrier, reaction energy in kJ/mol
N=C1CC=CP1.O=S1NC=NO1 | N=C1CC(N2C=NOS2=O)CP1 | 216 | -78
C=C=NC(N)N.FC1=CCCC1 | C=CN(C(N)N)C1CCC=C1F | 190 | -86
C#CP1CC1=C.OC=C1CNC1 | C#CP1C=C1CC(O)C1CNC1 | 168 | -107
C=C(C)N[SiH3].C=NN=C | C=NNCCC(=C)N[SiH3] | 98 | -78
O=C1NCCO1.O=CC1CCC1 | O=C1OCCN1C(O)C1CCC1 | 172 | -74
C/C=C(/C)PN.C1CN2CC2=N1 | C/C=C(/C)P(N)N1CCN2CC21 | 85 | -238